Calculated reactions, lowest barriers found (gas phase, no zero-point energy; reactants and products apart; closed-shell steps only)

N#CCCC(Br)CC#N

| product | barrier (eV) | reaction energy (eV) | kind |
|---|---|---|---|
| Br.N#CC/C=C\CC#N | 2.71 ± 0.03 | +1.07 ± 0.03 | loss of hydrogen bromide |
| N#CCC1(Br)CC[C]N1 | 3.84 ± 0.03 | +1.70 ± 0.03 |  |
| N#CC[C@H](Br)C[C@@H]1C=N1 | 3.91 ± 0.09 | +1.90 ± 0.03 |  |
| N#CC[C@H]1N[C]C[C@@H]1Br | 3.95 ± 0.03 | +1.73 ± 0.03 |  |
| N#CCC(Br)CC=C=N | 3.95 ± 0.03 | +1.16 ± 0.03 |  |
| N#CCC1(Br)CCC1=N | 4.46 ± 0.03 | +0.91 ± 0.03 |  |

CNC(O)OC(N)(N)C(=O)S

| product | barrier (eV) | reaction energy (eV) | kind |
|---|---|---|---|
| C/N=C/O.NC(N)(O)C(=O)S | 1.11 ± 0.03 | +0.34 ± 0.03 |  |
| CNC=O.NC(N)(O)C(=O)S | 1.12 ± 0.03 | -0.16 ± 0.03 |  |
| CNC(O)OC(N)(N)C(O)=S | 1.58 ± 0.03 | +0.22 ± 0.03 | [1,3] hydrogen shift |
| CN.NC(N)(OC=O)C(=O)S | 1.64 ± 0.03 | +0.14 ± 0.03 | loss of methylamine |
| CNC1OC(=O)C(N)(N)O1.S | 1.87 ± 0.03 | -0.02 ± 0.03 | loss of hydrogen sulfide |

C#N.CC(Br)c1ccc(F)cc1

| product | barrier (eV) | reaction energy (eV) | kind |
|---|---|---|---|
| C[C@H](Br)[C@@]12C=C[C@@](F)(C=C1)N=C2 | 1.89 ± 0.04 | +0.88 ± 0.04 | [4+2] cycloaddition |
| C[C@H](Br)C1=C[C@@H]2N=C[C@H]1C=C2F | 1.94 ± 0.04 | +1.01 ± 0.04 | [4+2] cycloaddition |
| C[C@H](Br)[C@@]12C=C[C@@](F)(C=C1)C=N2 | 1.95 ± 0.04 | +0.94 ± 0.04 | [4+2] cycloaddition |
| C[C@H](Br)C1=C[C@H]2N=C[C@@H]1C=C2F | 1.95 ± 0.04 | +1.01 ± 0.04 | [4+2] cycloaddition |
| C[C@H](Br)C1=C[C@H]2C=N[C@@H]1C=C2F | 1.96 ± 0.04 | +1.02 ± 0.04 | [4+2] cycloaddition |
| C[C@H](Br)C1=C[C@@H]2C=N[C@H]1C=C2F | 1.98 ± 0.04 | +1.02 ± 0.04 | [4+2] cycloaddition |
| C/C(Br)=C1\C=CC(F)=CC1C=N | 2.16 ± 0.04 | +0.92 ± 0.04 | addition |
| C[C@H](Br)C1=C[C@@H](C=N)C(F)=C=C1 | 4.33 ± 0.04 | +2.91 ± 0.04 | addition |